Computed reactions and barriers (electronic energies, gas phase; products apart; closed-shell steps only)

reactant: CC[C@H]([C@H](CC)[SH:1])/[C:2](C)=[CH:3]\Cl
product: CC[C@@H]1[C@H](CC)[S:1][C@H:3](Cl)[C@@H:2]1C
bonds: broken S1–H4; formed S1–C3, C2–H4
reaction energy: -15.1 ± 0.8 kcal/mol
barrier: 59.4 ± 2.1 kcal/mol

reactant: CC[C@H:1]([SH:2])[C@@H:3](CC)/C(C)=C\Cl
product: CC[CH2:3]/C(C)=C\Cl.CC[CH:1]=[S:2]
bonds: broken C1–C3, S2–H4; formed C3–H4
reaction energy: +21.2 ± 0.8 kcal/mol
barrier: 81.7 ± 0.8 kcal/mol

reactant: CC[C@@H:3](/C(C)=C\Cl)[C@@H:2](S)[CH2:1]C
product: C/[CH:1]=[CH:2]/S.CC[CH2:3]/C(C)=C\Cl
bonds: broken C1–H4, C2–C3; formed C3–H4
reaction energy: +22.1 ± 0.8 kcal/mol
barrier: 107.4 ± 0.8 kcal/mol